Lowest calculated barriers found (gas phase, electronic energies; relative to the pair in contact; ±0.7 kcal/mol)

Reactions of C=CC(=O)C=C.O=N[O-]

| product | barrier (kcal/mol) | reaction energy (kcal/mol) | kind |
|---|---|---|---|
| C=C/C([O-])=C\CON=O | 11.2 | 9.8 | addition |